Calculated barriers (electronic energies, gas phase; machine-learned potential)

reaction, barrier (kcal/mol)
COC(=O)C1C=C(OC)C1>>C=C(/C=C/C(=O)OC)OC  34.7 ± 0.4
COC(=O)C1C=C(OC)C1>>COC1=C[C@H]2[C@@H]1[C@]2(O)OC  69.9 ± 0.5
COC(=O)C1C=C(OC)C1>>CO[C@@]12COC(=O)[C@@H](C1)C2  101.8 ± 2.0